Computed reactions and their energies (electronic energies, gas phase; reactants and products apart; closed-shell steps only; machine-learned potential)

**C=C1O/C1=C\S.NC(N)(S)C=O**
- NC(N)(S)C1CC(=O)C(S)=CO1: ΔE = -74.1 ± 0.8 kcal/mol
- NC(N)(S)[C@H]1OC=CC(=O)[C@H]1S: ΔE = -71.2 ± 0.8 kcal/mol

**C=C(CCN)C(C)/C(C)=C/C**
- C#CCCN.C/C=C(/C)CC: ΔE = 35.3 ± 0.8 kcal/mol

**FC(Cl)=C=C[SiH3]**
- C#CC(F)([SiH3])Cl: ΔE = 4.2 ± 0.4 kcal/mol  ([1,3] shift of a group)
- FC#CC([SiH3])Cl: ΔE = 15.6 ± 0.4 kcal/mol  ([1,3] shift of a group)
- FC(Cl)C1=C[SiH2]1: ΔE = -5.0 ± 0.4 kcal/mol
- FC([SiH3])C#CCl: ΔE = 9.4 ± 0.4 kcal/mol  ([1,3] shift of a group)
- FC1=C(Cl)C1[SiH3]: ΔE = 26.5 ± 0.4 kcal/mol

**F[C@H]1[C@H]2OCN([C@H]2[SiH3])N1S**
- FC1C2OC[NH+](C2[SiH3])N1[S-]: ΔE = 23.6 ± 0.7 kcal/mol  ([1,3] hydrogen shift)
- FC1C2OC[NH+](C2[SiH2-])N1S: ΔE = 52.7 ± 0.7 kcal/mol  ([1,3] hydrogen shift)
- F[C@H]1[C@H]2O[C@H](N[C@H]2[SiH3])N1S: ΔE = -24.8 ± 0.7 kcal/mol

**CO[C@H]1CN=CNN1[C@@H](C)O**
- C1=NCC=NN1.CC=O.CO: ΔE = 22.7 ± 0.8 kcal/mol
- CC=O.COC1CN=CNN1: ΔE = 13.8 ± 0.8 kcal/mol  (loss of acetaldehyde)
- C=NC=N.CO/C=N\C(C)O: ΔE = 11.4 ± 0.8 kcal/mol  (retro-[4+2] cycloaddition)
- CO/C(CNC=N)=N\C(C)O: ΔE = -21.8 ± 0.8 kcal/mol

**CO[C@]([SiH2]C)(C(C)=O)[C@@H](N)Cl**
- CO/C(=C(\C)O)C(Cl)N[SiH2]C: ΔE = -1.8 ± 0.8 kcal/mol
- COC(C=N)([SiH2]C)C(C)=O.Cl: ΔE = 20.2 ± 0.8 kcal/mol  (loss of hydrogen chloride)
- CO/C([SiH2]C)=C(/C)O.N=CCl: ΔE = 32.7 ± 0.8 kcal/mol
- C=C=O.CO[C@@H]([SiH2]C)[C@@H](N)Cl: ΔE = 28.8 ± 0.8 kcal/mol  (loss of ketene)

**CC1=CCC(=C=O)C1C**
- CC1=CC=C(C=O)C1C: ΔE = -10.5 ± 0.4 kcal/mol  ([1,3] hydrogen shift)
- C=C/C(C)=C(/C)C=C=O: ΔE = 12.3 ± 0.4 kcal/mol
- C=C1[C@H](C)[C@@]2(C=O)C[C@@H]12: ΔE = 27.4 ± 0.4 kcal/mol

**CSC(=C=S)OCN**
- CS/C(=C\[S-])OC=[NH2+]: ΔE = 11.7 ± 0.6 kcal/mol  ([1,4] hydrogen shift)
- C=N.CSC(=O)C=S: ΔE = -2.7 ± 0.6 kcal/mol
- C=N.CSC(O)=C=S: ΔE = 20.3 ± 0.6 kcal/mol
- C=S.NCOC#CS: ΔE = 43.0 ± 0.6 kcal/mol

**C=C(C)OCC(=C)SCO**
- C=C(C)OCC(C)=S.C=O: ΔE = 14.3 ± 0.7 kcal/mol  (loss of formaldehyde)
- C=C(CCC(C)=O)SCO: ΔE = -20.6 ± 0.7 kcal/mol  ([3,3] sigmatropic shift)
- C=C(S)COC(=C)C.C=O: ΔE = 19.0 ± 0.7 kcal/mol  (loss of formaldehyde)
- C=C(C)OCC1COCS1: ΔE = -9.2 ± 0.7 kcal/mol
- C#CC.C=C(CO)SCO: ΔE = 32.5 ± 0.7 kcal/mol

**C/C=C(\Cl)NN.CC(Br)CP**
- C[C@H](Br)CP[C@@H](C)[C@H](Cl)NN: ΔE = -25.6 ± 0.8 kcal/mol  (addition)

**C=C(C)[C@]12C[C@H]1N2**
- C=CC(=N)C(=C)C: ΔE = -40.7 ± 0.5 kcal/mol
- C=C(C)C(=C)C=N: ΔE = -39.2 ± 0.5 kcal/mol
- C=C(C)[C-]1CC=[NH+]1: ΔE = 5.8 ± 0.5 kcal/mol  (ring opening)
- CC(C)=C1CC=N1: ΔE = -30.6 ± 0.5 kcal/mol
- CC(C)=C1C=CN1: ΔE = -22.4 ± 0.5 kcal/mol

**C#CC(=N)SC.O=C(Cl)C1=CS1**
- CSC([NH-])=C=CC1[S+]=C1C(=O)Cl: ΔE = -5.8 ± 2.2 kcal/mol  (addition)